Retro-[2+2] cycloaddition, calculated barrier (electronic energies, gas phase; closed-shell steps only)

barrier in kcal/mol
- CCCCC1NN(S)O1 → CCCCC=O.N=NS: 18.3 ± 2.1
- CC1=CCN2NOC12 → CC1=CCN=C1.N=O: 34.3 ± 0.8
- N=CC1(F)CC(=S)O1 → C=C(F)C=N.O=C=S: 37.7 ± 2.1
- BrCC1C=NO1 → C#N.O=CCBr: 37.7 ± 2.0
- C=C[C@]1(C)NO[C@@]1(C)OC → C=CC(C)=N.COC(C)=O: 41.6 ± 2.1
- CN1CC(C#N)=N1 → C=NC.N#CC#N: 42.1 ± 2.1
- CC1CN(CC(=O)Br)[SiH2]1 → C=CC.O=C(Br)CN=[SiH2]: 53.1 ± 0.6
- C1C[SiH2]C2(CCO2)CO1 → C=C1COCC[SiH2]1.C=O: 58.0 ± 2.1
- CC1(Cl)CSC1 → C=C(C)Cl.C=S: 64.1 ± 2.1
- C/C(=N\C=O)C1CNC1 → C=C/C(C)=N/C=O.C=N: 64.2 ± 2.1
- O[C@]12CCC[C@H]1CC2 → C=C.OC1=CCCC1: 68.0 ± 2.0
- CC1CN(CC(=O)Br)[SiH2]1 → C=NCC(=O)Br.CC=[SiH2]: 74.4 ± 0.7